Loss of hydrogen fluoride, calculated barrier and reaction energy (gas phase, no zero-point energy; products apart; closed-shell steps only; ±0.6 kcal/mol)

barrier, reaction energy in kcal/mol
CCC[C@H](C)[C@@](C)(O)F | CCCC(C)C(C)=O.F | 40.7 | +8.9
C=C=CC(F)(CC)CC(C)C | C#C/C=C(\CC)CC(C)C.F | 64.1 | +10.5
CC/C=C(N)\C(C)=C(\N)F | CC/C=C(/N)C(C)=C=N.F | 55.8 | +19.7
O=C1C(F)=NCC1F | F.O=C1C=CN=C1F | 69.1 | +12.4
C[C@H]1CCC[C@@]1(F)C#N | CC1CCC=C1C#N.F | 59.9 | +7.3
C#C[C@]1(F)N[C@H]1F | C#CC1=NC1F.F | 60.1 | +13.1
C[C@H]1C=CC[C@@H]1F | CC1C=CC=C1.F | 58.9 | +10.9
CCPC(C)(F)C(C)=C(C)C | CC/P=C(\C)C(C)=C(C)C.F | 52.2 | +8.2
CCC(C)(F)C(C)=C=O | C/C=C(/C)C(C)=C=O.F | 59.8 | +14.9
C=C[C@H]1[C@H]([C@H](O)F)CN[C@@H]1F | C=C[C@@H]1[C@@H](F)NC[C@H]1C=O.F | 46.6 | +11.7
C/C=N/C1(F)CC1=C=C(O)F | C/C=N/C1(F)CC1=C=C=O.F | 47.4 | +4.1
C=CC(C=C)C(C)(N)F | C=CC(C=C)=C(C)N.F | 42.0 | +12.9